Computed reactant, transition state and product (gas phase, electronic energies; ±0.8 kcal/mol)

CCS[Si](F)(/C=C(/C)N)NC → CCS[Si](F)(CC(C)=N)NC ([1,3] hydrogen shift)

26
reactant, positions in Å
C -1.33 2.23 -2.55
C -0.24 1.51 -1.77
S -0.60 1.61 0.02
Si 0.95 0.35 0.74
F 2.30 0.97 0.15
C 0.87 -1.38 0.19
C -0.21 -2.09 -0.23
C -0.10 -3.55 -0.58
N -1.46 -1.58 -0.42
N 0.92 0.46 2.42
C 1.02 1.67 3.23
H -1.39 3.27 -2.26
H -1.13 2.17 -3.62
H -2.31 1.77 -2.36
H 0.73 1.96 -1.95
H -0.20 0.46 -2.05
H 1.81 -1.92 0.19
H -0.75 -4.14 0.08
H -0.44 -3.72 -1.60
H 0.92 -3.90 -0.47
H -1.66 -0.65 -0.08
H -2.23 -2.22 -0.40
H 0.96 -0.40 2.95
H 0.26 1.68 4.01
H 0.85 2.54 2.59
H 2.00 1.78 3.69

26
transition state, 60.5 kcal/mol above the reactant
C -1.19 2.79 -2.52
C -0.07 2.04 -1.81
S -0.55 1.71 -0.08
Si 0.88 0.20 0.35
F 2.27 0.79 -0.17
C 0.70 -1.36 -0.57
C -0.35 -2.28 -0.20
C -0.25 -3.55 0.59
N -1.45 -1.81 -0.73
N 0.81 0.00 2.03
C 0.80 1.05 3.04
H -1.38 3.74 -2.04
H -0.91 2.98 -3.56
H -2.11 2.21 -2.51
H 0.85 2.61 -1.81
H 0.12 1.08 -2.30
H 1.66 -1.76 -0.90
H -0.91 -3.50 1.45
H -0.57 -4.39 -0.02
H 0.77 -3.72 0.93
H -0.60 -0.94 -1.21
H -2.36 -2.09 -0.36
H 1.04 -0.91 2.40
H 0.03 0.87 3.79
H 0.58 2.00 2.57
H 1.76 1.15 3.55

26
product, 1.0 kcal/mol relative to the reactant
C -1.68 2.78 -1.75
C -0.58 1.76 -1.52
S -0.46 1.39 0.27
Si 1.16 0.05 0.21
F 2.34 0.78 -0.58
C 0.82 -1.50 -0.77
C -0.61 -1.94 -0.71
C -1.07 -2.57 0.58
N -1.36 -1.73 -1.72
N 1.56 -0.34 1.80
C 1.74 0.60 2.90
H -1.45 3.72 -1.23
H -1.78 2.99 -2.81
H -2.63 2.42 -1.38
H 0.38 2.14 -1.86
H -0.80 0.83 -2.04
H 1.48 -2.29 -0.40
H -2.11 -2.88 0.51
H -0.46 -3.44 0.82
H -0.96 -1.86 1.40
H 1.08 -1.31 -1.81
H -2.31 -2.05 -1.54
H 1.93 -1.25 1.99
H 1.26 0.24 3.81
H 1.27 1.55 2.64
H 2.79 0.79 3.11

Bond lengths, start to saddle to product (Å; atoms in order): N9–H21 1.01, 1.31, 2.47; C6–H21 2.64, 1.51, 1.09


C=C=C(C)C → C#CC(=C)C.[H][H] (loss of hydrogen)

13
reactant, positions in Å
C -1.65 -1.16 1.33
C -0.75 -0.53 0.61
C 0.15 0.09 -0.11
C 1.56 0.27 0.38
C -0.17 0.64 -1.47
H -1.78 -2.23 1.25
H -2.28 -0.62 2.03
H 2.26 -0.18 -0.32
H 1.80 1.34 0.44
H 1.70 -0.17 1.36
H 0.02 1.71 -1.50
H -1.21 0.47 -1.73
H 0.46 0.18 -2.22

13
transition state, 78.8 kcal/mol above the reactant
C -1.59 -0.98 0.90
C -0.45 -1.17 0.37
C 0.41 -0.30 -0.27
C 1.81 -0.07 0.24
C -0.25 0.60 -1.10
H -2.48 -1.44 1.27
H -1.72 0.46 0.69
H 2.50 -0.76 -0.25
H 2.13 0.94 0.02
H 1.87 -0.25 1.31
H -1.30 1.03 0.05
H -1.11 0.28 -1.67
H 0.29 1.45 -1.50

13
product, 35.6 kcal/mol relative to the reactant
C -1.29 -1.75 0.78
C -0.52 -1.00 0.24
C 0.43 -0.13 -0.37
C 1.82 -0.15 0.19
C 0.08 0.66 -1.40
H -1.98 -2.42 1.25
H -2.28 1.21 0.98
H 2.24 -1.16 0.14
H 2.47 0.53 -0.35
H 1.82 0.13 1.24
H -2.54 1.90 1.02
H -0.93 0.65 -1.78
H 0.80 1.32 -1.86

Changing bonds at start, saddle and product (Å; atoms numbered as listed): C1–H7 1.08, 1.46, 3.13; C5–H11 1.09, 1.62, 3.78; H7–H11 4.82, 0.95, 0.74


COC(=O)CC#[N+]C(C)(C)C → COC12[CH+]C1(NC(C)(C)C)O2

25
reactant, positions in Å
C 1.59 -0.93 1.15
C 0.27 -0.70 0.60
N -0.76 -0.48 0.16
C 2.52 0.16 0.61
O 2.15 1.02 -0.14
O 3.73 -0.01 1.11
C 4.72 0.96 0.68
H 1.55 -0.91 2.23
H 1.94 -1.92 0.84
H 5.62 0.69 1.20
H 4.39 1.96 0.96
H 4.85 0.89 -0.39
C -1.83 -0.10 -1.95
C -2.07 -0.14 -0.45
C -3.04 -1.23 -0.03
C -2.45 1.22 0.11
H -1.09 0.65 -2.21
H -2.78 0.16 -2.43
H -1.52 -1.08 -2.32
H -4.01 -1.00 -0.47
H -3.15 -1.27 1.05
H -2.72 -2.21 -0.40
H -3.41 1.50 -0.33
H -2.57 1.19 1.19
H -1.72 1.98 -0.16

25
transition state, 109.6 kcal/mol above the reactant
C 1.65 -1.36 1.26
C 0.62 -0.87 0.31
N -0.63 -1.05 0.39
C 2.39 -0.31 0.73
O 1.44 0.19 -0.15
O 3.55 0.17 0.86
C 3.93 1.33 0.04
H 0.18 -1.02 1.61
H 1.88 -2.32 1.69
H 4.97 1.48 0.26
H 3.32 2.18 0.34
H 3.77 1.08 -1.01
C -1.36 -0.03 -1.71
C -1.69 -0.21 -0.23
C -3.00 -0.96 -0.05
C -1.72 1.13 0.50
H -0.44 0.53 -1.85
H -2.17 0.52 -2.18
H -1.28 -1.00 -2.21
H -3.81 -0.39 -0.48
H -3.21 -1.12 1.01
H -2.96 -1.93 -0.54
H -2.53 1.73 0.11
H -1.90 0.98 1.57
H -0.79 1.68 0.36

25
product, 28.8 kcal/mol relative to the reactant
C 1.80 -1.43 1.26
C 0.65 -0.83 0.69
N -0.62 -0.98 0.61
C 2.47 -0.40 0.66
O 1.34 0.23 0.07
O 3.65 0.05 0.53
C 3.86 1.22 -0.32
H -0.99 -1.78 1.11
H 2.04 -2.28 1.87
H 4.91 1.46 -0.19
H 3.23 2.03 0.01
H 3.66 0.94 -1.35
C -1.24 -0.02 -1.57
C -1.62 -0.11 -0.10
C -2.95 -0.82 0.07
C -1.64 1.26 0.57
H -0.30 0.49 -1.72
H -2.02 0.55 -2.09
H -1.19 -1.01 -2.02
H -3.73 -0.23 -0.41
H -3.21 -0.92 1.13
H -2.94 -1.80 -0.39
H -2.39 1.88 0.08
H -1.89 1.17 1.62
H -0.68 1.76 0.47

Bond lengths, start to saddle to product (Å; atoms in order): C1–H8 1.09, 1.54, 2.81; C2–C4 2.42, 1.90, 1.87; C2–O5 2.66, 1.42, 1.40; N3–H8 3.14, 1.46, 1.01